[4+2] cycloaddition, calculated reaction energy and barrier (electronic energies, gas phase; relative to separate molecules; ±0.8 kcal/mol)

(reaction energy, barrier; kcal/mol)
N#CCc1ccc[nH]1.c1ccoc1>>N#CC[C@]12NC=C[C@H]1[C@H]1C=C[C@@H]2O1  8.4  34.6
Clc1ccc[nH]1.c1ccoc1>>Cl[C@]12C=C[C@H](N1)[C@@H]1C=CO[C@@H]12  7.0  32.7
C=CC=C.c1c[nH]c(C2CO2)c1>>C1=CC[C@H]2NC([C@@H]3CO3)=C[C@H]2C1  -15.8  33.8
C=C(C)NCl.C=NC=C=CN>>CC1(NCl)CN=C/C(=C\N)C1  -66.3  19.0
c1c[nH]c(-c2cccs2)c1.c1ccoc1>>C1=C[C@H]2[C@@H]3C=C[C@@H](O3)[C@@]2(c2ccc[nH]2)S1  8.7  34.4
COC(=O)c1ccc[nH]1.O=CO>>COC(=O)[C@]12C=C[C@H](N1)O[C@H]2O  33.7  45.4
CC(=O)O.CCc1ccc[nH]1>>CC[C@]12C=C[C@H](N1)[C@@](C)(O)O2  25.7  38.9
C1=CCC=C1.C=Cc1ccc[nH]1>>C1=C[C@H]2CC=C3NC=C[C@@H]3[C@H]2C1  -16.1  29.6
C#N.CP(C)c1ccc[nH]1>>CP(C)[C@]12C=C[C@H](N=C1)N2  24.2  39.1
C#Cc1ccc[nH]1.C#N>>C1=CN=CC2C=CNC=12  20.4  41.0